Easiest reactions found, calculated (gas phase, no zero-point energy; products apart; closed-shell steps only; from a machine-learned potential)

Reactions of O=NO/C=C/Cl
* O=CC(Cl)N=O, barrier 13 ± 1 kcal/mol; reaction energy -10 ± 1 kcal/mol  ([1,3] shift of a group)
* N=O.O=C=CCl, barrier 43 ± 1 kcal/mol; reaction energy 17 ± 1 kcal/mol
* C#CON=O.Cl, barrier 86 ± 1 kcal/mol; reaction energy 38 ± 1 kcal/mol  (loss of hydrogen chloride)

* * *

Reactions of C=CC/C=C/[Si](C)(C)C
* C#C[Si](C)(C)C.C=CC, barrier 60 ± 1 kcal/mol; reaction energy 27 ± 1 kcal/mol  (loss of propene)
* C=C[C@@H]1C[C@H]1[Si](C)(C)C, barrier 64 ± 2 kcal/mol; reaction energy 5 ± 1 kcal/mol
* C#C.C=CC[Si](C)(C)C, barrier 72 ± 1 kcal/mol; reaction energy 39 ± 1 kcal/mol  (loss of acetylene)
* C.C=C/C=C\C=[Si](C)C, barrier 92 ± 1 kcal/mol; reaction energy 40 ± 1 kcal/mol  (loss of methane)
* C[Si](C)(C)CC1C=CC1, barrier 99 ± 1 kcal/mol; reaction energy 8 ± 1 kcal/mol
* C[Si](C)(C)C1C=CCC1, barrier 104 ± 1 kcal/mol; reaction energy -17 ± 1 kcal/mol

* * *

Reactions of CP(C)/C=C/OC(F)(F)F
* C=P(C)=CCOC(F)(F)F, barrier 68 ± 1 kcal/mol; reaction energy 34 ± 1 kcal/mol  ([1,4] hydrogen shift)
* CP(C)/C=C/F.O=C(F)F, barrier 72 ± 1 kcal/mol; reaction energy 12 ± 1 kcal/mol

* * *

Reactions of [N-]=[N+]=C/C=C\C(F)(F)F
* FC(F)(F)C1C=CN=N1, barrier 30 ± 1 kcal/mol; reaction energy -9 ± 1 kcal/mol  (ring closure (ring of 5))

* * *

Reactions of O=C(O)C/C=C\C1CO1
* C=CCC1CO1.O=C=O, barrier 46 ± 1 kcal/mol; reaction energy -5 ± 1 kcal/mol  (loss of carbon dioxide)
* O=C/C=C\CCC(=O)O, barrier 54 ± 2 kcal/mol; reaction energy -25 ± 1 kcal/mol
* OC1(O)CC1/C=C1\CO1, barrier 66 ± 1 kcal/mol; reaction energy 42 ± 1 kcal/mol
* C=C/C=C1\CO1.O=CO, barrier 72 ± 1 kcal/mol; reaction energy 32 ± 1 kcal/mol  (loss of formic acid)
* O=C(O)CC=C=CCO, barrier 72 ± 1 kcal/mol; reaction energy -2 ± 1 kcal/mol

* * *

Reactions of COP(=O)(OC)O/C=C/Cc1ccccc1
* COP(=O)(OC)OC1=CCC2=CCC=CC21, barrier 88 ± 1 kcal/mol; reaction energy 18 ± 1 kcal/mol